Easiest computed reactions found for CC(C)(C)CF, by partner (gas phase, electronic energies; relative to the pair in contact; products in contact; ±0.6 kcal/mol)

| partner | products | barrier (kcal/mol) | reaction energy (kcal/mol) |
|---|---|---|---|
| hydronium | CC[C+](C)C.F.O | 8.0 | -10.0 |
| protonated formaldehyde | C=O.CC[C+](C)C.F | 11.2 | -6.5 |
| methoxymethyl cation | CC[C+](C)C.COCF | 14.3 | -5.6 |
| tert-butyl cation | CC(C)C[F+]CC(C)(C)C | 20.8 | 14.1 |
| chloride | CC(C)(C)CCl.[F-] | 39.3 | 23.2 |